Calculated reaction energies (gas phase, electronic energies; products apart, ions in contact; from a machine-learned potential)

From C=CS/C(C)=C\C

| product | reaction energy (kcal/mol) |
|---|---|
| C=C[C@]1(C)S[C@@H]1C | -5.0 ± 0.5 |
| C=C.C=CC(C)=S | +20.0 ± 0.5 |
| C=C=CC.CC=S | +34.5 ± 0.5 |

---

From CNC[C@](C)(O)[C@](C)(F)Cl

| product | reaction energy (kcal/mol) |
|---|---|
| C=C(F)C(C)(O)CNC.Cl | +21.3 ± 0.7 |
| C.CNCC(=O)C(C)(F)Cl | +15.8 ± 0.7 |
| CC(=O)C(C)(F)Cl.CNC | +18.5 ± 0.7 |
| CC(F)Cl.CNCC(C)=O | +16.8 ± 0.7 |

---

From CN1CBC1(C)C=O

| product | reaction energy (kcal/mol) |
|---|---|
| CC1=COBCN1C | -53.5 ± 0.6 |
| BCN(C)C(=C)C=O | +0.1 ± 0.6 |

---

From C=C(F)C(=S)NON

| product | reaction energy (kcal/mol) |
|---|---|
| C=C(F)C(=N)S[NH2+][O-] | -3.5 ± 0.6 |
| C=C(F)/C([S-])=N/O[NH3+] | +32.5 ± 0.6 |
| C=C(F)/C(S)=N\ON | +4.6 ± 0.6 |
| C=C(F)/C(S)=N/ON | -0.8 ± 0.6 |

---

From C=N[C@H]1CCC[C@H]1ON(C)N

| product | reaction energy (kcal/mol) |
|---|---|
| C=N[C@H]1CCC[C@H]1O.CN=N | -10.7 ± 0.8 |
| C=NO[C@@H]1CCC[C@@H]1N=C.N | -7.3 ± 0.8 |

---

From CC1=CC(SNN)=C(N)C1

| product | reaction energy (kcal/mol) |
|---|---|
| CC1=CC([S-])=C(N)C1.N=[NH2+] | +25.7 ± 2.1 |
| CC1=CC(=S)C(N)C1.N=N | +12.9 ± 0.7 |
| CC1C=C(N)C(SNN)=C1 | +6.1 ± 0.7 |
| CC1=CC(N)C(SNN)=C1 | +8.9 ± 0.7 |
| C[C@H]1C=C2SN(N)[C@]2(N)C1 | +21.7 ± 0.7 |
| CC1C=C(SNN)C(=N)C1 | +4.8 ± 0.7 |